Calculated barriers for different R in [R]CC(=O)NCC=O (gas phase, electronic energies; products apart; closed-shell steps only; lowest routes found; machine-learned potential, ±0.6 kcal/mol)

R = ethynyl: C#CCC(=O)NCC=O → C#CC.O=C=NCC=O

R,barrier / kcal/mol,reaction energy / kcal/mol
hydroxymethyl,89.8,19.6
silyl,87.4,18.2
dimethylphosphino,90.5,19.9
trifluoromethoxy,96.4,19.0
ethynyl,90.2,18.6
chloromethyl,90.0,19.1
H,88.8,17.2
2-oxopropyl,89.3,19.8
azido,92.1,19.6